Calculated barriers (gas phase, electronic energies; ±0.6 kcal/mol)

COC1=CC(C)(C)C(=O)O1
* COC(=O)C=C(C)C.[C-]#[O+], barrier 47.5 kcal/mol  (retro-[4+1] cycloaddition)
* COC(=O)/C=C(/C)C(C)=O, barrier 53.3 kcal/mol

---

CC#C[C@](C)([C@H](C)Cl)[SiH](C)C
* CC(=C=C(C)[SiH](C)C)C(C)Cl, barrier 43.9 kcal/mol  ([1,3] shift of a group)
* C=C/C(=C(/C)C(C)Cl)[SiH](C)C, barrier 80.1 kcal/mol